Easiest reactions found, calculated (gas phase, no zero-point energy; products apart, ions in contact; closed-shell steps only)

**CS(=O)CC(N)[N+](=O)[O-]**
→ CS(=O)CC=N.O=NO: ΔE = 16.8 ± 0.6 kcal/mol; barrier 29.8 ± 0.6 kcal/mol
→ CS(=O)/C=C\N.O=NO: ΔE = 13.7 ± 0.6 kcal/mol; barrier 31.3 ± 0.6 kcal/mol
→ CS(=O)CC(N)ON=O: ΔE = -0.6 ± 0.6 kcal/mol; barrier 42.2 ± 0.6 kcal/mol
→ C=CN.C[S+]=O.O=N[O-]: ΔE = 47.0 ± 2.1 kcal/mol; barrier 52.7 ± 2.1 kcal/mol
→ CS(=O)(=O)CC(N)N=O: ΔE = -14.4 ± 0.6 kcal/mol; barrier 64.4 ± 2.1 kcal/mol
→ CON([O-])C(N)C[S+]=O: ΔE = 34.8 ± 2.2 kcal/mol; barrier 70.8 ± 2.1 kcal/mol

---

**CC(=O)C(N)CF**
→ C=C(N)C(C)=O.F: ΔE = 3.4 ± 0.5 kcal/mol; barrier 61.6 ± 0.5 kcal/mol
→ C[C@@]1(O)N[C@@H]1CF: ΔE = 20.7 ± 0.5 kcal/mol; barrier 61.7 ± 0.5 kcal/mol
→ C/C(O)=C(\N)CF: ΔE = 10.5 ± 0.5 kcal/mol; barrier 65.8 ± 0.5 kcal/mol
→ CC(=O)C([NH3+])[CH-]F: ΔE = 64.8 ± 0.5 kcal/mol; barrier 68.1 ± 0.5 kcal/mol
→ CC(=O)CC(N)F: ΔE = -9.8 ± 0.5 kcal/mol; barrier 70.4 ± 0.5 kcal/mol
→ CC=O.N/C=C/F: ΔE = 30.3 ± 0.5 kcal/mol; barrier 81.5 ± 0.5 kcal/mol

---

**C/[O+]=C(O)/C(C)=N\O**
→ COC(=O)C1=[NH+]C1.O: ΔE = 3.8 ± 0.6 kcal/mol; barrier 50.8 ± 0.6 kcal/mol
→ COC(=O)/C(C)=[NH+]\O: ΔE = -7.6 ± 0.6 kcal/mol; barrier 52.9 ± 0.6 kcal/mol

---

**CC=C=C(N)C(C)N**
→ CC=N.CCC#CN: ΔE = 24.8 ± 0.6 kcal/mol; barrier 54.4 ± 0.6 kcal/mol
→ C/C=C\C(=N)C(C)N: ΔE = -14.7 ± 0.6 kcal/mol; barrier 58.1 ± 0.6 kcal/mol
→ C=CN.CCC#CN: ΔE = 27.8 ± 0.6 kcal/mol; barrier 61.4 ± 0.6 kcal/mol
→ CCC1=C(N)C(C)N1: ΔE = -1.2 ± 0.6 kcal/mol; barrier 77.7 ± 0.6 kcal/mol
→ C.C#CC(=N)C(C)N: ΔE = 18.5 ± 0.6 kcal/mol; barrier 84.3 ± 0.6 kcal/mol
→ CC=C=C=N.CCN: ΔE = 31.8 ± 0.6 kcal/mol; barrier 114.8 ± 0.6 kcal/mol